Calculated reactions, lowest barriers found (gas phase, no zero-point energy; products apart; closed-shell steps only; ±0.4 kcal/mol)

Start: NCNCCO

| product | barrier (kcal/mol) | reaction energy (kcal/mol) | kind |
|---|---|---|---|
| C=N.NCCO | 57.3 | 18.4 |  |
| C=NCCO.N | 57.3 | 12.5 | loss of ammonia |
| C=CNCN.O | 74.1 | 8.3 | loss of water |
| C1CO1.NCN | 85.0 | 32.6 |  |
| C=O.CNCN | 101.2 | 21.8 | loss of formaldehyde |